Lowest calculated barriers found (gas phase, electronic energies; products apart; closed-shell steps only)

product, reaction energy, barrier (kcal/mol)

From O=S1(=O)CCC=C1S
O=S(O)CCC=C=S	22.7 ± 0.6	41.6 ± 0.6
O=S1(O)=C(S)C=CC1	42.7 ± 0.6	62.1 ± 0.6
O=S1(O)=CCC=C1S	44.4 ± 0.6	68.2 ± 0.6
O=S1(O)=C2SC2CC1	52.0 ± 0.6	69.3 ± 0.6
C/C=C\[C]S.O=S=O	55.5 ± 0.6	88.1 ± 0.6
O=S1(=O)[C@@H]2CC[C@@]21S	39.4 ± 0.6	95.1 ± 0.6


From O=S1(=O)CCC=C1CCl
O=S1(O)=C(CCl)C=CC1	42.7 ± 0.6	64.5 ± 0.6
O=S1(O)=CCC=C1CCl	44.8 ± 0.7	65.2 ± 0.6
C/C=C\C1(CCl)OS1=O	25.9 ± 0.6	88.7 ± 0.7
O=S1(O)=C2C(Cl)C2CC1	63.1 ± 0.6	100.0 ± 0.6


From CC1=CCCS1(=O)=O
CC1=CCC=S1(=O)O	44.3 ± 0.6	64.6 ± 0.6
CC1=S(=O)(O)CC=C1	46.9 ± 0.6	64.7 ± 0.6
C/C=C\C1(C)OS1=O	26.0 ± 0.6	90.3 ± 0.6


From CC(=O)CC1=CCCS1(=O)=O
C/C(O)=C/C1=CCCS1(=O)=O	2.6 ± 0.8	54.2 ± 0.8
CC(=O)CC1=S(=O)(O)CC=C1	40.0 ± 0.8	64.5 ± 0.8
CC(=O)CC1=CCC=S1(=O)O	44.3 ± 0.8	65.0 ± 0.8
CC1=C[C@@H]2[C@@H](CCS2(=O)=O)O1	-3.5 ± 0.8	68.8 ± 2.1
O=C1CC2=S(=O)(O)CCC2C1	33.8 ± 0.8	86.4 ± 0.8


From O=C(O)C1=CCCS1(=O)=O
O=C=O.O=S1(O)=C=CCC1	50.1 ± 0.7	46.9 ± 0.7
O=C(O)C1=S(=O)(O)CC=C1	33.5 ± 0.7	56.3 ± 0.7
O=S1(=O)CC=CC1=C(O)O	13.7 ± 0.7	56.9 ± 0.7
O=C(O)C1=CCC=S1(=O)O	42.8 ± 0.7	65.3 ± 0.7
C/C=C\C(C(=O)O)=S(=O)=O	32.3 ± 0.7	94.0 ± 2.1


From COCC1=CCCS1(=O)=O
COCC1=CCC=S1(=O)O	45.0 ± 0.7	66.6 ± 0.7
C=C1C=CCS1(=O)=O.CO	16.3 ± 0.7	75.6 ± 0.7
O=S1(O)=C2COCC2CC1	32.4 ± 0.7	81.5 ± 0.8
C/C=C\C(COC)=S(=O)=O	32.1 ± 0.7	96.1 ± 2.1


From O=CC1=CCCS1(=O)=O
O=CC1=S(=O)(O)CC=C1	33.3 ± 0.6	56.0 ± 0.7
O=S1(O)=C=CCC1.[C-]#[O+]	56.7 ± 0.6	65.3 ± 0.6
O=CC1=CCC=S1(=O)O	43.0 ± 0.6	92.1 ± 0.6
C/C=C\C(C=O)=S(=O)=O	27.3 ± 0.7	93.2 ± 2.1
O=S1(=O)/C(=C/O)[C@@H]2C[C@@H]21	32.5 ± 0.7	105.7 ± 0.7
O=S12=CCC=C1C(O)O2	67.4 ± 0.6	106.8 ± 0.6


From CN(C)C(=O)CC=O
C=C(OC=O)N(C)C	17.7 ± 0.6	46.7 ± 0.6
C=C(O)N(C)C.[C-]#[O+]	22.3 ± 0.6	47.7 ± 0.6
CN(C)/C(O)=C\C=O	15.2 ± 0.6	49.0 ± 0.6
CN(C)/C(O)=C/C=O	14.2 ± 0.6	52.0 ± 0.6
C=C=O.CN(C)C=O	22.8 ± 0.6	52.6 ± 0.6
C[NH+](C)/C([O-])=C\C=O	10.3 ± 0.6	59.7 ± 0.6
CN(C)C(=O)/C=C/O	5.7 ± 0.6	63.0 ± 0.6
C[NH+](C)C(=O)/C=C/[O-]	25.4 ± 0.6	63.2 ± 0.6
C/N=C(\CC=O)OC	17.8 ± 0.6	72.5 ± 0.6
CN1CC(O)CC1=O	-13.1 ± 0.6	77.0 ± 0.6
CN(C)C1CC(=O)O1	8.4 ± 0.6	89.5 ± 0.6
C=NC.O=CCC=O	39.6 ± 0.6	90.8 ± 0.6


From CN(CS(C)(=O)=O)C(=O)CCCO
C=S1(=O)CN(C)C(O)(CCCO)O1	59.6 ± 0.9	67.2 ± 0.9
CN(CS(C)(=O)=O)/C(O)=C/CCO	19.2 ± 0.9	74.1 ± 0.9
C=NC(=O)CCCO.C=S(C)(=O)O	70.9 ± 0.9	98.5 ± 0.9


From C=C(C)CC(=O)N(C)C
C=C(C)/C=C(/O)N(C)C	24.4 ± 0.6	59.0 ± 0.6
C=C1CC(O)(N(C)C)C1	31.9 ± 0.6	65.3 ± 0.6
C=C(C)/C=C(/[O-])[NH+](C)C	32.9 ± 0.6	70.2 ± 0.7
C#CC.C=C(O)N(C)C	59.2 ± 0.6	80.0 ± 0.6
CC1=CC(N(C)C)OC1	20.0 ± 0.6	88.8 ± 0.6
C=C1COC(N(C)C)C1	23.7 ± 0.6	90.1 ± 0.7


From CN(Cc1ccncc1)C(=O)CC1CO1
CC(=O)CC(=O)N(C)Cc1ccncc1	-29.6 ± 1.1	61.8 ± 2.3
CN(Cc1ccncc1)C(=O)CCC=O	-25.3 ± 1.1	63.0 ± 2.3


From CN(C)C(=O)CN
C[NH+](C)C1([O-])CN1	53.2 ± 0.5	63.0 ± 0.5
CN(C)/C(O)=C\N	25.6 ± 0.5	63.7 ± 0.5
C[NH+](C)/C([O-])=C\N	33.1 ± 0.5	75.0 ± 0.5
CNCC(=O)NC	-2.1 ± 0.5	82.8 ± 0.5
CN(C)C(=O)C=N.[H][H]	32.7 ± 0.5	109.5 ± 0.5